Lowest calculated barriers found (gas phase, no zero-point energy; reactants and products apart; closed-shell steps only)

B/C(C#N)=C1\CC=C1C
  BC/C=C(/C)C#CC#N   energy change 65 ± 3 kJ/mol, barrier 174 ± 3 kJ/mol
  [C-]#[N+]B/C=C1/CC=C1C   energy change -34 ± 3 kJ/mol, barrier 311 ± 3 kJ/mol

CC(O)(P)N=C(N=O)N=O
  CC(=O)N(P)C(=[N+]=O)N[O-]   energy change -155 ± 9 kJ/mol, barrier 75 ± 9 kJ/mol

C[C@@H]1C[C@H](CCF)O1
  C=CCCF.CC=O   energy change 40 ± 2 kJ/mol, barrier 252 ± 2 kJ/mol  (retro-[2+2] cycloaddition)
  C=CC.O=CCCF   energy change 43 ± 2 kJ/mol, barrier 258 ± 2 kJ/mol  (retro-[2+2] cycloaddition)
  C=CCC(O)CCF   energy change -25 ± 2 kJ/mol, barrier 266 ± 2 kJ/mol
  C[C@@H]1[CH-][C@H](CCF)[OH+]1   energy change 351 ± 3 kJ/mol, barrier 365 ± 2 kJ/mol  (hydrogen shift)
  C/C=C/C(O)CCF   energy change -26 ± 2 kJ/mol, barrier 368 ± 2 kJ/mol

FC1=C(Cl)B1
  FC#CBCl   energy change -62 ± 2 kJ/mol, barrier 268 ± 1 kJ/mol
  FBC#CCl   energy change -166 ± 1 kJ/mol, barrier 317 ± 2 kJ/mol

CN1N[C@@H]2C[C@@H]21.FC1(Br)C=CC1
  CN1[C@H]2C[C@H]2N1[C@H]1C[C@@](F)(Br)C1   energy change -79 ± 4 kJ/mol, barrier 158 ± 4 kJ/mol  (addition)

CCSC(N)=O
  CCSC(=N)O   energy change 68 ± 2 kJ/mol, barrier 202 ± 2 kJ/mol  ([1,3] hydrogen shift)
  CCS.N=C=O   energy change 82 ± 2 kJ/mol, barrier 220 ± 2 kJ/mol  (loss of isocyanic acid)
  C=C.NC(O)=S   energy change 121 ± 2 kJ/mol, barrier 224 ± 2 kJ/mol  (loss of ethylene)
  CCOC(N)=S   energy change 48 ± 2 kJ/mol, barrier 260 ± 2 kJ/mol  ([1,3] shift of a group)
  NC1(O)CCS1   energy change 105 ± 2 kJ/mol, barrier 366 ± 2 kJ/mol

CC1=C(C(N)N)[C@@](C)(O)[C@@H]1F
  C/C(O)=C(\C(C)=C\F)C(N)N   energy change -32 ± 3 kJ/mol, barrier 117 ± 3 kJ/mol  (ring opening)
  CC1=C(C=N)[C@@](C)(O)[C@@H]1F.N   energy change 41 ± 3 kJ/mol, barrier 259 ± 3 kJ/mol  (loss of ammonia)
  C[C@H]1[C@@H](F)[C@]2(C)O[C@]12C(N)N   energy change 50 ± 3 kJ/mol, barrier 323 ± 3 kJ/mol
  CC(=O)/C(=C(/C)CF)C(N)N   energy change -37 ± 3 kJ/mol, barrier 324 ± 3 kJ/mol
  C=C=C(C(N)N)C(C)(O)CF   energy change 44 ± 3 kJ/mol, barrier 445 ± 4 kJ/mol

C/C(OCNS)=C(/F)ON
  CC(N)(OCNS)C(=O)F   energy change -271 ± 3 kJ/mol, barrier 63 ± 9 kJ/mol  ([1,3] shift of a group)
  C=NS.CC(=O)C(F)ON   energy change -13 ± 3 kJ/mol, barrier 155 ± 3 kJ/mol